Computed barriers for different R in [R]C(O)=CC(=O)CCC=C ([1,5] hydrogen shift) (gas phase, no zero-point energy; lowest routes found; ±2 kJ/mol)

R = cyclobutyl: C=CCCC(=O)/C=C(\O)C1CCC1 → C=CCC/C(O)=C/C(=O)C1CCC1

| R | barrier (kJ/mol) | reaction energy (kJ/mol) |
|---|---|---|
| H | 20 | 2 |
| propargyl | 22 | -1 |
| oxiranyl | 16 | -3 |
| isopropenyl | 18 | 5 |
| cyclobutyl | 19 | 1 |